Computed reactant, transition state and product (gas phase, no zero-point energy; from a machine-learned potential, ±2 kJ/mol)

CCP(C)/C(C)=C(\C)O → C/P=C(\C)C(C)O.C=C (loss of ethylene)

24
reactant, positions in Å
C 2.421 0.974 0.374
C 1.862 0.326 -0.888
P 0.051 0.631 -1.074
C -0.281 -0.507 -2.480
C -0.589 -0.332 0.323
C -0.130 -1.752 0.574
C -1.466 0.229 1.179
C -2.059 1.595 1.132
O -1.953 -0.446 2.264
H 2.242 2.049 0.372
H 3.495 0.809 0.459
H 1.945 0.562 1.264
H 2.339 0.750 -1.775
H 2.074 -0.746 -0.897
H 0.088 -1.521 -2.309
H 0.205 -0.110 -3.371
H -1.353 -0.547 -2.668
H -0.974 -2.438 0.688
H 0.490 -1.827 1.473
H 0.466 -2.135 -0.251
H -3.144 1.514 1.060
H -1.682 2.162 0.289
H -1.832 2.122 2.059
H -1.552 -1.319 2.299

24
transition state, 251 kJ/mol above the reactant
C 1.876 1.014 0.715
C 1.814 0.912 -0.677
P -0.329 0.372 -1.450
C 0.138 -0.998 -2.597
C -0.813 -0.444 -0.015
C -0.754 -1.930 0.185
C -0.770 0.380 1.166
C -1.359 1.771 1.137
O -1.108 -0.205 2.398
H 1.892 1.991 1.179
H 2.314 0.210 1.291
H 0.453 0.617 1.172
H 1.854 1.820 -1.261
H 2.253 0.044 -1.152
H 0.804 -1.731 -2.145
H 0.639 -0.553 -3.457
H -0.756 -1.504 -2.961
H -1.550 -2.263 0.854
H 0.204 -2.235 0.629
H -0.862 -2.473 -0.749
H -2.446 1.708 1.161
H -1.060 2.301 0.236
H -1.018 2.330 2.007
H -0.748 -1.093 2.430

24
product, 154 kJ/mol relative to the reactant
C 2.968 1.105 1.061
C 2.603 0.900 -0.203
P -0.987 0.295 -1.636
C -0.853 -1.104 -2.839
C -0.789 -0.437 -0.140
C -0.535 -1.894 0.119
C -0.835 0.399 1.126
C -1.172 1.860 0.945
O -1.811 -0.120 2.035
H 2.787 2.051 1.553
H 3.458 0.335 1.639
H 0.158 0.322 1.586
H 2.111 1.667 -0.783
H 2.780 -0.046 -0.694
H 0.132 -1.570 -2.807
H -1.006 -0.704 -3.839
H -1.609 -1.865 -2.653
H -1.426 -2.372 0.531
H 0.270 -2.008 0.850
H -0.257 -2.440 -0.778
H -2.161 1.972 0.504
H -0.445 2.352 0.303
H -1.169 2.345 1.919
H -1.547 -1.005 2.293

Bond lengths, start to saddle to product (Å; atoms in order): C1-H12 1.09, 1.55, 2.96; C2-P3 1.85, 2.34, 3.91; C7-H12 3.43, 1.25, 1.10


N=COC1(O)CC1 → NC=O.O=C1CC1

14
reactant, positions in Å
N -0.200 0.680 -2.019
C 0.282 1.470 -1.150
O 0.656 1.080 0.072
C 0.401 -0.286 0.372
O 1.061 -1.175 -0.432
C -0.946 -0.597 0.925
C 0.299 -0.582 1.811
H -0.414 1.187 -2.870
H 0.463 2.533 -1.281
H 0.648 -1.084 -1.302
H -1.645 0.217 1.038
H -1.366 -1.556 0.670
H 0.410 0.246 2.494
H 0.696 -1.529 2.135

14
transition state, 86 kJ/mol above the reactant
N 0.126 0.614 -2.064
C 0.294 1.483 -1.109
O 0.395 1.155 0.116
C 0.307 -0.456 0.373
O 0.867 -1.131 -0.563
C -0.995 -0.671 1.076
C 0.348 -0.640 1.836
H 0.117 0.947 -3.012
H 0.353 2.547 -1.324
H 0.370 -0.409 -1.671
H -1.667 0.156 1.244
H -1.452 -1.636 0.920
H 0.528 0.220 2.461
H 0.753 -1.578 2.183

14
product, 14 kJ/mol relative to the reactant
N 0.310 1.135 -2.042
C 0.122 1.992 -1.022
O 0.084 1.680 0.154
C 0.294 -1.256 0.392
O 0.843 -1.447 -0.660
C -0.966 -1.076 1.109
C 0.429 -1.049 1.830
H 0.356 1.477 -2.982
H -0.006 3.033 -1.350
H 0.472 0.157 -1.854
H -1.474 -0.129 1.004
H -1.586 -1.946 1.273
H 0.781 -0.079 2.152
H 0.682 -1.889 2.460

Bond lengths, start to saddle to product (Å; atoms in order): O3-C4 1.42, 1.63, 2.95; O5-H10 0.97, 1.41, 2.03; N1-H10 2.08, 1.12, 1.01